Computed reactions and their energies (electronic energies, gas phase; from a machine-learned potential, ±0.03 eV)

reaction, reaction energy (eV)
CSCC(=O)COP(=O)(O)O>>CSCC1(O)COP(=O)(O)O1,0.17
CSCC(=O)COP(=O)(O)O>>CS/C=C(\O)COP(=O)(O)O,0.43
CSCC(=O)COP(=O)(O)O>>CS/C=C(/O)COP(=O)(O)O,0.52
CSCC(=O)COP(=O)(O)O>>CSC/C(O)=C/OP(=O)(O)O,0.46